Isomers, calculated energies in kcal/mol (gas phase, electronic energies; best shapes found; ±0.6 kcal/mol)

isomer,energy
C=CCC(CC#N)N=C,0.0
N#C/C=C\NCC1CC1,0.9
N#CC/C=N/CC1CC1,5.3
C1=NC1/C=N/CC1CC1,46.8